Lowest calculated barriers found (gas phase, no zero-point energy; products apart; closed-shell steps only; from a machine-learned potential)

reaction, barrier, reaction energy (kJ/mol)
NCC(N)C=C=CN=O>>NC1C=C(/C=N/[O-])[NH2+]C1,58 ± 3,-38 ± 3
NCC(N)C=C=CN=O>>C=N.N/C=C/C=C/N=O,190 ± 3,-5 ± 3
NCC(N)C=C=CN=O>>C#CCN=O.N=CCN,206 ± 3,111 ± 3
C=CCC1=C(C)OCN1>>CC12CCCC1=NCO2,241 ± 9,-89 ± 3
C=CCC1=C(C)OCN1>>C=CCC1=[NH+][CH-]OC1C,268 ± 3,145 ± 3
C=CCC1=C(C)OCN1>>C=CCC(N=C)C(C)=O,304 ± 3,-5 ± 3
C=CCC1=C(C)OCN1>>C#C.C=C1NCOC1C,305 ± 3,166 ± 3
C=CCC1=C(C)OCN1>>C=C=C(CC=C)NCO,355 ± 3,99 ± 3
ON1[C@H]2C=CC[C@H]21>>O=NC1C=CCC1,125 ± 2,-31 ± 2
ON1[C@H]2C=CC[C@H]21>>O[N+]1=CCC=C[CH-]1,193 ± 9,43 ± 2
ON1[C@H]2C=CC[C@H]21>>ONC1C=CC=C1,222 ± 9,-40 ± 2
ON1[C@H]2C=CC[C@H]21>>C1=CC2N=C2C1.O,290 ± 2,35 ± 2
C=C(NCC)C(C)(N)S>>C=C(NCC)C(C)([NH3+])[S-],124 ± 3,64 ± 3
C=C(NCC)C(C)(N)S>>C=C(N)C(=C)NCC.S,145 ± 3,69 ± 3
C=C(NCC)C(C)(N)S>>C=C.CC(=N)C(C)(N)S,238 ± 3,68 ± 3
C=C(NCC)C(C)(N)S>>C=CNCC.CC(N)=S,299 ± 3,31 ± 3
C=C(NCC)C(C)(N)S>>C#CNCC.C[C-]([NH3+])S,405 ± 3,418 ± 3
N/C=C1\CN=C(N)SC1C=S>>N=C[C@]12CN=C(N)S[C@H]1[C@@H]2S,178 ± 3,24 ± 3
N/C=C1\CN=C(N)SC1C=S>>NC1=NC=C2[C@H](N)SC[C@@H]2S1,182 ± 3,-87 ± 3
N/C=C1\CN=C(N)SC1C=S>>N=C1NC/C(=C\N)C(C=S)S1,195 ± 3,10 ± 3
N/C=C1\CN=C(N)SC1C=S>>N=C=NC/C(=C\N)C(S)C=S,235 ± 3,81 ± 3
N/C=C1\CN=C(N)SC1C=S>>C=NC(N)=S.NC=C=CC=S,239 ± 3,189 ± 3
C=CC(=C)P(NC)NC>>CNP(NC)C1=CCC1,202 ± 3,27 ± 3
C=CC(=C)P(NC)NC>>C/N=P\NC.C=CC=C,296 ± 3,69 ± 3
C=CC(=C)P(NC)NC>>C=C1C(C)CNP1NC,378 ± 3,-83 ± 3